Calculated reaction path (gas phase, no zero-point energy; ±0.8 kcal/mol)

CC(C)c1cc(CC#N)[nH]n1 → CC(C)c1cc(CC#N)n[nH]1 ([1,5] hydrogen shift)

22
reactant, positions in Å
C -0.195 0.689 -0.995
C -1.233 -0.159 -1.310
N -1.262 -1.095 -0.338
N -0.309 -0.918 0.592
C 0.349 0.170 0.201
C -2.200 -0.148 -2.457
C -3.112 -1.289 -2.396
N -3.803 -2.209 -2.289
C 1.490 0.709 1.012
C 2.515 -0.383 1.308
C 0.979 1.337 2.308
H 0.130 1.556 -1.543
H -1.888 -1.879 -0.269
H -2.792 0.766 -2.448
H -1.666 -0.183 -3.406
H 1.967 1.487 0.412
H 2.049 -1.185 1.879
H 2.910 -0.812 0.387
H 3.345 0.019 1.888
H 0.247 2.118 2.106
H 0.503 0.576 2.925
H 1.804 1.773 2.871

22
transition state, 50.4 kcal/mol above the reactant
C -0.273 0.682 -0.953
C -1.428 -0.052 -1.185
N -1.704 -0.857 -0.146
N -0.605 -0.683 0.801
C 0.237 0.217 0.255
C -2.360 0.029 -2.360
C -3.047 -1.235 -2.626
N -3.594 -2.225 -2.861
C 1.495 0.612 0.967
C 2.410 -0.595 1.163
C 1.171 1.272 2.307
H 0.151 1.447 -1.581
H -0.890 -1.725 0.187
H -3.114 0.796 -2.188
H -1.805 0.314 -3.253
H 2.006 1.339 0.331
H 1.916 -1.344 1.781
H 2.669 -1.056 0.211
H 3.330 -0.294 1.661
H 0.530 2.143 2.172
H 0.651 0.567 2.953
H 2.086 1.589 2.804

22
product, 0.1 kcal/mol relative to the reactant
C -0.278 0.717 -0.997
C -1.469 -0.009 -1.206
N -1.645 -0.937 -0.277
N -0.573 -0.806 0.526
C 0.281 0.171 0.139
C -2.483 0.200 -2.290
C -3.238 -1.011 -2.614
N -3.848 -1.947 -2.905
C 1.536 0.500 0.885
C 2.417 -0.734 1.072
C 1.226 1.158 2.230
H 0.124 1.521 -1.590
H -0.475 -1.436 1.300
H -3.196 0.974 -2.000
H -1.989 0.544 -3.197
H 2.075 1.219 0.266
H 1.921 -1.477 1.698
H 2.650 -1.202 0.117
H 3.350 -0.464 1.564
H 0.606 2.044 2.101
H 0.693 0.467 2.885
H 2.148 1.449 2.730

Bond lengths, start to saddle to product (Å; atoms in order): N3-H13 1.01, 1.24, 2.03; N4-H13 2.04, 1.24, 1.00